Computed reactions, easiest found (gas phase, no zero-point energy; reactants and products apart; closed-shell steps only)

# FC(F)c1ccc(-c2cccs2)s1

| product | reaction energy (kcal/mol) | barrier (kcal/mol) | kind |
|---|---|---|---|
| FC(F)=C1C=CC(c2cccs2)S1 | 25.0 ± 0.9 | 94.6 ± 0.9 | [1,5] hydrogen shift |

* * *

# C=C=C(O)C(=S)C(C)SC

| product | reaction energy (kcal/mol) | barrier (kcal/mol) | kind |
|---|---|---|---|
| C=C/C(O)=C1/SC1(C)SC | -7.7 ± 0.7 | 36.9 ± 0.8 |  |
| C=C/C(O)=C(/[S-])C(C)[S+]=C | 17.1 ± 2.1 | 37.6 ± 2.1 | [1,6] hydrogen shift |
| C=C=C(O)/C(S)=C/C.C=S | 35.6 ± 0.7 | 43.2 ± 0.7 |  |
| C=C=C(O)/C(S)=C(/C)SC | 8.2 ± 0.7 | 63.1 ± 0.7 | [1,3] hydrogen shift |
| C=CC(=O)C(=S)C(C)SC | -19.0 ± 0.7 | 80.2 ± 0.7 |  |
| C=C=C=O.CSC(C)C=S | 27.7 ± 0.7 | 104.8 ± 0.7 |  |

* * *

# CC(C)=CC(C)(S)CO

| product | reaction energy (kcal/mol) | barrier (kcal/mol) | kind |
|---|---|---|---|
| C=C(C)/C=C(\C)CO.S | 21.0 ± 0.6 | 51.4 ± 0.6 | loss of hydrogen sulfide |
| CC(C)[C@H]1S[C@]1(C)CO | -5.0 ± 0.6 | 53.7 ± 0.6 |  |
| CC(C)=C/C(C)=C/O.S | 15.6 ± 0.6 | 60.6 ± 2.1 | loss of hydrogen sulfide |
| CC(C)[C@H]1OC[C@@]1(C)S | 7.8 ± 0.6 | 80.9 ± 0.7 |  |

* * *

# CC/C(N)=N/C(O)(O)CCl

| product | reaction energy (kcal/mol) | barrier (kcal/mol) | kind |
|---|---|---|---|
| CCC(=N)/N=C(\O)CCl.O | 9.2 ± 0.7 | 31.5 ± 0.7 | loss of water |
| CCC(=N)N=C(O)O.CCl | 4.6 ± 0.7 | 58.9 ± 0.7 | loss of chloromethane |
| C/C=C(/N)NC(O)(O)CCl | 11.2 ± 0.7 | 70.1 ± 0.7 | [1,3] hydrogen shift |

* * *

# C=C(F)C12[CH-][S+]1O2.C[C@H]1O[Si@H]1O

| product | reaction energy (kcal/mol) | barrier (kcal/mol) | kind |
|---|---|---|---|
| C/C(F)=C1/OS[C@H]1[Si@@]1(O)O[C@@H]1C | -26.6 ± 0.8 | 27.3 ± 0.9 |  |

* * *

# C/C=C(/OC)O[C@H]1O[C@@H]1O

| product | reaction energy (kcal/mol) | barrier (kcal/mol) | kind |
|---|---|---|---|
| C/C=C(/OC)OC(O)C=O | -19.2 ± 0.4 | 37.0 ± 0.4 |  |
| C/C=C(/OC)OC(=O)C=O.[H][H] | -1.7 ± 0.4 | 54.1 ± 0.4 | loss of hydrogen |